Calculated relative energies of isomers, kcal/mol (gas phase, no zero-point energy; best shapes found; from a machine-learned potential, ±0.6 kcal/mol)

isomer,energy
CC1(F)CCCC1=O,0
C=CC(C)(F)C(C)=O,15
C=CC(C)(F)C(=C)O,28
C=C1O[C@H](C)[C@]1(C)F,32

isomer,energy
C[C@H]1C[C@@H](O)C=C1Br,0
C=C(C)C(Br)CC=O,7
CC1(C)[C@@H](Br)[C@H]1C=O,13
C=C(C)C(Br)/C=C/O,13
C=C(C)[C@]1(Br)C[C@@H]1O,25

isomer,energy
NSC(C=O)CO,0
NOCC(S)C=O,33
NOC[C@H]1S[C@H]1O,38

isomer,energy
OB1CCCCO1,0
C=CCB(O)OC,21
COB(O)C1CC1,27